Isomers by computed energy, kcal/mol (gas phase, no zero-point energy; best shapes found; ±0.5 kcal/mol)

C#C/C=C/CC(C=O)c1ccco1 < C=CC=C=CC(C=O)c1ccco1 < C#CC(C=C)O/C=C/c1ccco1
0.0, 0.2, 20.9

C=C(NC(C)=O)C(C)C < CC(=O)/N=C(\C)C(C)C < CC(=O)/N=C(/C)C(C)C < C=C(/N=C(\C)O)C(C)C < CC(C)=C1COC(C)N1
0.0, 1.6, 1.9, 9.7, 18.1

N#CCC(C=O)C/C=C\C(N)=O < C=C[C@@H]1O[C@H](CCC#N)NC1=O < C=CC(O/C=C/CC#N)C(N)=O
0.0, 5.9, 20.1

C=C=N/C=C\F ≈ C=C=C/N=C/F < C=C1N=CC1F < C#C[C@H]1N[C@H]1F < C=C1[C@@H]2[C@H](F)N12 < C=C1[C-]2C(F)[NH+]12
0.0, 0.0, 0.5, 17.6, 23.4, 58.7

CC1CN=CSC1 < C=C(C)CNC=S < [C-]#[N+]CC(C)CS < C=NCC(C)C=S < CCC1CN1C=S
0.0, 8.8, 20.8, 25.2, 28.4

C/C=C/C(=O)C=C=N < CC1C=C(C=C=O)N1 < C[C@H]1[C@@H]2C(=O)[C@H]3[C@@H]2N13 < C[C@@H]1NC2=CC(=O)[C@H]21
0.0, 15.0, 29.3, 36.6

CN(C)CC(N)=O < COC(=N)N(C)C < CNCC(=N)OC < COC1(N)CN1C < COC1(N)[CH-][NH+]1C
0.0, 16.9, 18.2, 43.0, 85.3

C=C(NCF)SN < C/N=C(\CF)SN < C=C(F)N(C)SN < C=C(SN)N(C)F
0.0, 1.8, 7.3, 48.8

C=NOC(=O)C#CCC < CCC1=C=C(O)ON=C1 < C=NOC(O)=C=C=CC
0.0, 10.3, 27.6

C=C[Si](C)(O)CC < CC[Si@@]1(C)O[C@H]1C < C[C]O[SiH](C)CC < C/C=[Si](/C)C(C)O < C=[Si](CC)C(C)O
0.0, 28.6, 60.2, 67.6, 68.8